Easiest reactions found, calculated (gas phase, no zero-point energy; reactants and products apart; closed-shell steps only; machine-learned potential)

{
  "reactant": "CC1N=C1OCBr",
  "reactions_kcal_mol": [
    {
      "product": "C/C=N\\[C]OCBr",
      "barrier": 44.6,
      "reaction_energy": 9.6,
      "error": 0.5,
      "type": "ring opening"
    },
    {
      "product": "CC(C#N)OCBr",
      "barrier": 51.3,
      "reaction_energy": -35.9,
      "error": 2.1
    },
    {
      "product": "C=CC(=N)OCBr",
      "barrier": 53.6,
      "reaction_energy": -28.7,
      "error": 2.1
    }
  ]
}


{
  "reactant": "CP(C)CC=C=O.Cl",
  "reactions_kcal_mol": [
    {
      "product": "CP(C)CCC(=O)Cl",
      "barrier": 17.8,
      "reaction_energy": -29.1,
      "error": 0.6,
      "type": "addition"
    },
    {
      "product": "CP(C)C/C=C(\\O)Cl",
      "barrier": 39.2,
      "reaction_energy": -11.4,
      "error": 0.6,
      "type": "addition"
    },
    {
      "product": "CP(C)CC(Cl)C=O",
      "barrier": 49.2,
      "reaction_energy": -15.3,
      "error": 2.1,
      "type": "addition"
    }
  ]
}


{
  "reactant": "CC/C=C/C(N)NC",
  "reactions_kcal_mol": [
    {
      "product": "CC/C=C/C=N.CN",
      "barrier": 56.1,
      "reaction_energy": 13.1,
      "error": 0.6,
      "type": "loss of methylamine"
    },
    {
      "product": "C=N.CCC/C=C\\N",
      "barrier": 57.7,
      "reaction_energy": 16.4,
      "error": 0.6
    },
    {
      "product": "CC/C=C/C=N/C.N",
      "barrier": 62.4,
      "reaction_energy": 8.2,
      "error": 0.6,
      "type": "loss of ammonia"
    },
    {
      "product": "CC/C=C/C=N\\C.N",
      "barrier": 64.8,
      "reaction_energy": 9.8,
      "error": 0.6,
      "type": "loss of ammonia"
    },
    {
      "product": "CC/C=[C-]/C([NH3+])NC",
      "barrier": 71.4,
      "reaction_energy": 69.1,
      "error": 0.6,
      "type": "[1,3] hydrogen shift"
    }
  ]
}